Lowest calculated barriers found (gas phase, no zero-point energy; relative to separate molecules; products apart, ions in contact; closed-shell steps only; from a machine-learned potential)

Start: CC(=O)O.CCCS
* CC(=O)CCCS.O, barrier 338 ± 2 kJ/mol, reaction energy +36 ± 2 kJ/mol
* C.CCCSC(=O)O, barrier 340 ± 2 kJ/mol, reaction energy -16 ± 2 kJ/mol

Start: BC(CC)P(C)C
* BC(=C)P(C)C.C, barrier 400 ± 9 kJ/mol, reaction energy +73 ± 2 kJ/mol

Start: CS.O=[O+][O-]
* C[S+]=O.[O-]O, barrier 34 ± 2 kJ/mol, reaction energy -203 ± 9 kJ/mol
* C=[SH+].[O-]OO, barrier 81 ± 9 kJ/mol, reaction energy +51 ± 9 kJ/mol

Start: C=N[C@H]1[C@@H]2C[C@@H]21.O=C1[BH2-][SH+]C1
* [BH2-]1[SH+]C=C1OCNC1C2CC21, barrier 107 ± 3 kJ/mol, reaction energy -48 ± 3 kJ/mol
* OC1(CN=C2C3CC23)[BH2-][SH+]C1, barrier 157 ± 3 kJ/mol, reaction energy -64 ± 3 kJ/mol